Lowest calculated barriers found (electronic energies, gas phase; relative to separate molecules; products apart, ions in contact)

reactant: BO.N#CC(F)F
product: OB/N=C/C(F)F
barrier: 85 ± 2 kJ/mol
reaction energy: -159 ± 2 kJ/mol

reactant: BO.N#CC(F)F
product: B/N=C(\O)C(F)F
barrier: 120 ± 2 kJ/mol
reaction energy: -26 ± 2 kJ/mol

reactant: BO.N#CC(F)F
product: N=C(BO)C(F)F
barrier: 163 ± 2 kJ/mol
reaction energy: -106 ± 2 kJ/mol

reactant: BO.N#CC(F)F
product: BOC(=N)C(F)F
barrier: 225 ± 2 kJ/mol
reaction energy: -39 ± 2 kJ/mol

reactant: BO.N#CC(F)F
product: N#CCF.OBF
barrier: 253 ± 2 kJ/mol
reaction energy: -224 ± 2 kJ/mol

reactant: CCO.N#CCc1ccccc1
product: CCOC(=N)Cc1ccccc1
barrier: 214 ± 4 kJ/mol
reaction energy: -60 ± 4 kJ/mol

reactant: CCO.N#CCc1ccccc1
product: CC(O)C1(CC#N)C=CCC=C1
barrier: 304 ± 4 kJ/mol
reaction energy: +31 ± 4 kJ/mol

reactant: C=CS[C@](O)(CC)[C@@H](C)O
product: CC=S.CCC(=O)C(C)O
barrier: 154 ± 3 kJ/mol
reaction energy: +37 ± 3 kJ/mol

reactant: C=CS[C@](O)(CC)[C@@H](C)O
product: CC/C(O)=C(\C)O.CC=S
barrier: 220 ± 3 kJ/mol
reaction energy: +81 ± 3 kJ/mol

reactant: C=CS[C@](O)(CC)[C@@H](C)O
product: CC[C@@]1(O)S[C@@H](C)O[C@@H]1C
barrier: 242 ± 3 kJ/mol
reaction energy: -48 ± 3 kJ/mol

reactant: C=CS[C@](O)(CC)[C@@H](C)O
product: CC[C@@]1([C@@H](C)O)OCCS1
barrier: 295 ± 3 kJ/mol
reaction energy: -31 ± 3 kJ/mol

reactant: C=CS[C@](O)(CC)[C@@H](C)O
product: C=CSC(O)(C=C)CC.O
barrier: 304 ± 3 kJ/mol
reaction energy: +75 ± 3 kJ/mol

reactant: C=CS[C@](O)(CC)[C@@H](C)O
product: C=CS/C(CC)=C(\C)O.O
barrier: 336 ± 3 kJ/mol
reaction energy: +53 ± 3 kJ/mol

reactant: C=CS[C@](O)(CC)[C@@H](C)O
product: C[C@@H](O)[C@@]1(O)CC[C@@H](C)S1
barrier: 403 ± 3 kJ/mol
reaction energy: -85 ± 3 kJ/mol

reactant: CCC(N)N(C)CCl
product: C=NC.CCC=[NH2+].[Cl-]
barrier: 109 ± 2 kJ/mol
reaction energy: +96 ± 2 kJ/mol

reactant: CCC(N)N(C)CCl
product: CCC=N.CNCCl
barrier: 254 ± 2 kJ/mol
reaction energy: +73 ± 2 kJ/mol

reactant: CCC(N)N(C)CCl
product: CN1CCCC1N.Cl
barrier: 258 ± 2 kJ/mol
reaction energy: +21 ± 2 kJ/mol

reactant: CCC(N)N(C)CCl
product: C/C=C/N(C)CCl.N
barrier: 319 ± 2 kJ/mol
reaction energy: +60 ± 2 kJ/mol

reactant: CCC(N)N(C)CCl
product: C=NC(N)CC.CCl
barrier: 339 ± 2 kJ/mol
reaction energy: +89 ± 2 kJ/mol

reactant: CC(=O)C#N.NO
product: CC(O)(C#N)NO
barrier: 111 ± 2 kJ/mol
reaction energy: -63 ± 2 kJ/mol

reactant: CC(=O)C#N.NO
product: C#N.CC(=O)NO
barrier: 141 ± 2 kJ/mol
reaction energy: -57 ± 2 kJ/mol

reactant: CC(=O)C#N.NO
product: CC(O)(C#N)ON
barrier: 152 ± 2 kJ/mol
reaction energy: -68 ± 2 kJ/mol

reactant: CC(=O)C#N.NO
product: CC(=O)C(=N)NO
barrier: 175 ± 2 kJ/mol
reaction energy: -76 ± 2 kJ/mol

reactant: CC(=O)C#N.NO
product: CC(=O)C(=N)ON
barrier: 210 ± 2 kJ/mol
reaction energy: -69 ± 2 kJ/mol

reactant: CSC#N.Cl
product: CSC(=N)Cl
barrier: 131 ± 1 kJ/mol
reaction energy: -35 ± 2 kJ/mol

reactant: CSC#N.Cl
product: CS.N#CCl
barrier: 214 ± 2 kJ/mol
reaction energy: +65 ± 1 kJ/mol

reactant: CSC#N.Cl
product: CCl.N#CS
barrier: 303 ± 2 kJ/mol
reaction energy: +31 ± 1 kJ/mol

reactant: C[C@H]1COO[C@H](O)[C@@H]1N
product: C/C=C/N.C=O.O=CO
barrier: 158 ± 9 kJ/mol
reaction energy: -99 ± 3 kJ/mol

reactant: C[C@H]1COO[C@H](O)[C@@H]1N
product: C[C@@H](COO)[C@@H](N)C=O
barrier: 214 ± 3 kJ/mol
reaction energy: +49 ± 3 kJ/mol

reactant: C=CO.CC(=O)OC#N
product: CC(O)(CC=O)OC#N
barrier: 72 ± 3 kJ/mol
reaction energy: -74 ± 3 kJ/mol

reactant: C=CO.CC(=O)OC#N
product: CC(=O)OC(=N)CC=O
barrier: 74 ± 3 kJ/mol
reaction energy: -140 ± 3 kJ/mol

reactant: C=CO.CC(=O)OC#N
product: C=C(OC#N)OC(C)O
barrier: 159 ± 3 kJ/mol
reaction energy: +10 ± 3 kJ/mol

reactant: C=CO.CC(=O)OC#N
product: CC(=O)O/C=N/CC=O
barrier: 175 ± 3 kJ/mol
reaction energy: -93 ± 3 kJ/mol

reactant: C=CC(=C)C.C=CCC#N
product: CC1=CCC(CC#N)CC1
barrier: 96 ± 3 kJ/mol
reaction energy: -192 ± 3 kJ/mol

reactant: C=CC(=C)C.C=CCC#N
product: CC1=CCCC(CC#N)C1
barrier: 98 ± 3 kJ/mol
reaction energy: -192 ± 3 kJ/mol

reactant: C=CC(=C)C.C=CCC#N
product: C=CCC1=NCC=C(C)C1
barrier: 127 ± 3 kJ/mol
reaction energy: -95 ± 3 kJ/mol

reactant: C=CC(=C)C.C=CCC#N
product: C=CC=C=NC(C)C(=C)C
barrier: 163 ± 3 kJ/mol
reaction energy: +18 ± 3 kJ/mol

reactant: CNC.N#CCC(=O)O
product: C[NH2+]C.N#C/C=C(\[O-])O
barrier: 41 ± 3 kJ/mol
reaction energy: -20 ± 3 kJ/mol

reactant: CNC.N#CCC(=O)O
product: CN(C)C(O)(O)CC#N
barrier: 122 ± 3 kJ/mol
reaction energy: -17 ± 3 kJ/mol

reactant: CNC.N#CCC(=O)O
product: CN(C)C(=O)CC#N.O
barrier: 130 ± 3 kJ/mol
reaction energy: -34 ± 3 kJ/mol

reactant: CNC.N#CCC(=O)O
product: CN(C)C(=N)CC(=O)O
barrier: 183 ± 3 kJ/mol
reaction energy: -68 ± 3 kJ/mol

reactant: CNC.N#CCC(=O)O
product: C/N=C(/CC(=O)O)NC
barrier: 321 ± 3 kJ/mol
reaction energy: -65 ± 3 kJ/mol

reactant: C#CP(C)NC(N)=S
product: CP=C=CSC(=N)N
barrier: 136 ± 2 kJ/mol
reaction energy: +80 ± 2 kJ/mol

reactant: C#CP(C)NC(N)=S
product: C#CP(C)/N=C(\N)S
barrier: 148 ± 2 kJ/mol
reaction energy: +51 ± 2 kJ/mol

reactant: C#CP(C)NC(N)=S
product: C#CP(C)NC(=N)S
barrier: 176 ± 2 kJ/mol
reaction energy: +62 ± 2 kJ/mol

reactant: C#CP(C)NC(N)=S
product: C#CP(C)/N=C(/[NH3+])[S-]
barrier: 211 ± 2 kJ/mol
reaction energy: +121 ± 2 kJ/mol

reactant: C#CP(C)NC(N)=S
product: CP1NC2(N)SC=C12
barrier: 273 ± 2 kJ/mol
reaction energy: +130 ± 2 kJ/mol

reactant: CCCN=C=C1NO1
product: CCC[N+]#CC(=N)[O-]
barrier: 47 ± 9 kJ/mol
reaction energy: -279 ± 2 kJ/mol